Computed reactant, transition state and product (gas phase, electronic energies; from a machine-learned potential, ±3 kJ/mol)

CSC(=S)C1=NSCC1SC → C=[S+]C1CSN/C1=C(/[S-])SC ([1,5] hydrogen shift)

20
reactant, positions in Å
C 3.13 -0.64 2.29
S 2.43 0.06 0.80
C 0.96 -0.85 0.66
S 0.45 -2.02 1.68
C 0.17 -0.48 -0.53
N 0.75 0.12 -1.52
S -0.27 0.40 -2.81
C -1.68 -0.52 -2.09
C -1.32 -0.69 -0.62
S -2.15 0.45 0.52
C -1.61 2.05 -0.12
H 3.34 -1.70 2.15
H 4.06 -0.09 2.46
H 2.45 -0.51 3.13
H -2.61 0.05 -2.22
H -1.77 -1.48 -2.60
H -1.59 -1.68 -0.25
H -0.53 2.12 -0.13
H -2.00 2.24 -1.12
H -2.01 2.79 0.57

20
transition state, 199 kJ/mol above the reactant
C 3.04 -0.71 2.34
S 2.34 0.02 0.86
C 0.84 -0.86 0.72
S 0.37 -2.09 1.71
C 0.06 -0.42 -0.41
N 0.45 0.65 -1.18
S -0.34 0.52 -2.72
C -1.72 -0.50 -2.09
C -1.34 -0.75 -0.64
S -1.99 0.61 0.54
C -1.60 2.05 -0.23
H 3.22 -1.77 2.19
H 3.98 -0.18 2.50
H 2.38 -0.57 3.18
H -2.68 0.02 -2.17
H -1.75 -1.43 -2.64
H -1.70 -1.67 -0.19
H 0.00 1.55 -0.72
H -1.98 2.27 -1.22
H -1.38 2.87 0.44

20
product, 198 kJ/mol relative to the reactant
C 3.08 -0.77 2.33
S 2.39 -0.03 0.85
C 0.86 -0.86 0.73
S 0.35 -2.06 1.74
C 0.08 -0.39 -0.38
N 0.50 0.69 -1.17
S -0.27 0.54 -2.71
C -1.68 -0.44 -2.08
C -1.29 -0.75 -0.65
S -1.97 0.60 0.58
C -1.87 2.04 -0.23
H 3.25 -1.83 2.19
H 4.02 -0.25 2.51
H 2.41 -0.62 3.17
H -2.62 0.10 -2.14
H -1.76 -1.36 -2.65
H -1.64 -1.68 -0.22
H 0.18 1.58 -0.74
H -2.24 2.17 -1.23
H -1.57 2.90 0.35

Changing bonds at start, saddle and product (Å; atoms numbered as listed): C11-H18 1.09, 1.75, 2.17; N6-H18 2.75, 1.10, 1.04